Lowest calculated barriers found (gas phase, no zero-point energy; reactants and products apart; closed-shell steps only)

CC1(Cl)CC/C1=C\F
1. CC1=C(C(F)Cl)CC1; activation energy 45 ± 1 kcal/mol   ΔE = 0 ± 1 kcal/mol
2. C=C1CC/C1=C\F.Cl; activation energy 48 ± 1 kcal/mol   ΔE = 20 ± 1 kcal/mol
3. CC1=CC/C1=C\F.Cl; activation energy 51 ± 1 kcal/mol   ΔE = 20 ± 1 kcal/mol
4. CC1(Cl)C=C(F)CC1; activation energy 102 ± 1 kcal/mol   ΔE = -25 ± 1 kcal/mol

C=C=C(C)[C@H](C)[C@H](C)N
1. C=CC(C)N.CC#CC; activation energy 61 ± 1 kcal/mol   ΔE = 22 ± 1 kcal/mol
2. C=C=C(C)/C(C)=C\C.N; activation energy 74 ± 1 kcal/mol   ΔE = 13 ± 1 kcal/mol
3. CC1=CC[C@@](C)(N)[C@H]1C; activation energy 101 ± 1 kcal/mol   ΔE = -32 ± 1 kcal/mol

CC(=O)C1CN1.CP(C)C
1. C.CP(C)CC(=O)C1CN1; activation energy 89 ± 1 kcal/mol   ΔE = -2 ± 1 kcal/mol

C=C[Si@](N)(O)[C@@](C)(F)OC
1. C=C.COC(C)(F)[Si](N)=O; activation energy 60 ± 1 kcal/mol   ΔE = 39 ± 1 kcal/mol
2. C=C[Si](N)(O)C(=C)F.CO; activation energy 71 ± 1 kcal/mol   ΔE = 21 ± 1 kcal/mol
3. C=C.COC(C)(F)[Si](=N)O; activation energy 75 ± 1 kcal/mol   ΔE = 55 ± 1 kcal/mol
4. C=C[Si](=N)O.COC(C)F; activation energy 82 ± 1 kcal/mol   ΔE = 43 ± 1 kcal/mol
5. CO[C@](C)(F)[Si@]1(O)N[C@H]1C; activation energy 84 ± 1 kcal/mol   ΔE = 32 ± 1 kcal/mol

C#N.FC1CN1
1. N=CN1CC1F; activation energy 56 ± 1 kcal/mol   ΔE = -12 ± 1 kcal/mol
2. F/C=N\C1CN1; activation energy 70 ± 1 kcal/mol   ΔE = -12 ± 1 kcal/mol

ClC1CN1
1. [CH2-]/[NH+]=C/Cl; activation energy 43 ± 1 kcal/mol   ΔE = 24 ± 1 kcal/mol
2. C=[NH+][CH-]Cl; activation energy 43 ± 1 kcal/mol   ΔE = 21 ± 1 kcal/mol
3. C1=NC1.Cl; activation energy 50 ± 1 kcal/mol   ΔE = 25 ± 1 kcal/mol
4. N=CCCl; activation energy 54 ± 2 kcal/mol   ΔE = -17 ± 1 kcal/mol
5. C/N=C/Cl; activation energy 61 ± 1 kcal/mol   ΔE = -13 ± 1 kcal/mol
6. C=CNCl; activation energy 61 ± 2 kcal/mol   ΔE = 12 ± 1 kcal/mol
7. N/C=C/Cl; activation energy 63 ± 1 kcal/mol   ΔE = -14 ± 1 kcal/mol
8. C=NCCl; activation energy 74 ± 1 kcal/mol   ΔE = -12 ± 1 kcal/mol

FC1=NC(Cl)CO1
1. FC1(Cl)N=CCO1; activation energy 43 ± 1 kcal/mol   ΔE = 3 ± 1 kcal/mol
2. Cl.Fc1ncco1; activation energy 44 ± 1 kcal/mol   ΔE = 8 ± 1 kcal/mol
3. O=C(F)/N=C\CCl; activation energy 47 ± 1 kcal/mol   ΔE = -3 ± 1 kcal/mol
4. C/C(Cl)=N\C(=O)F; activation energy 64 ± 1 kcal/mol   ΔE = -11 ± 1 kcal/mol
5. FC1=NCC(Cl)O1; activation energy 73 ± 1 kcal/mol   ΔE = 0 ± 1 kcal/mol

CCC=C=C(F)CN
1. C#CC(F)CN.C=C; activation energy 59 ± 1 kcal/mol   ΔE = 29 ± 1 kcal/mol
2. C=N.CCCC#CF; activation energy 62 ± 1 kcal/mol   ΔE = 40 ± 1 kcal/mol
3. CCC=C=C=CN.F; activation energy 71 ± 1 kcal/mol   ΔE = 14 ± 1 kcal/mol